Easiest reactions found, calculated (gas phase, no zero-point energy; reactants and products apart; from a machine-learned potential)

# CC=N.O

| product | reaction energy (kJ/mol) | barrier (kJ/mol) |
|---|---|---|
| CC(N)O | -54 ± 1 | 176 ± 1 |
| CCNO | 110 ± 1 | 366 ± 1 |
| C.N=CO | -19 ± 1 | 374 ± 1 |

---

# N=CC1CCC1.O

| product | reaction energy (kJ/mol) | barrier (kJ/mol) |
|---|---|---|
| NC(O)C1CCC1 | -56 ± 2 | 172 ± 2 |
| C1CCC1.N=CO | -1 ± 2 | 377 ± 2 |

---

# N=CCc1ccccc1.O

| product | reaction energy (kJ/mol) | barrier (kJ/mol) |
|---|---|---|
| NC(O)Cc1ccccc1 | -62 ± 3 | 169 ± 3 |
| N=CCC1(O)C=CC=CC1 | 83 ± 3 | 294 ± 3 |
| N=CCC1=CC=CCC1O | 87 ± 3 | 305 ± 3 |
| N=CCC1=CC(O)CC=C1 | 91 ± 3 | 306 ± 3 |
| N=CCC1=CCC(O)C=C1 | 92 ± 3 | 307 ± 3 |
| N=CC[C@@H]1C=CC=C[C@H]1O | 96 ± 3 | 308 ± 3 |
| N=CC[C@H]1C=C[C@H](O)C=C1 | 98 ± 3 | 323 ± 3 |